Calculated reactions, lowest barriers found (gas phase, no zero-point energy; products apart; closed-shell steps only; from a machine-learned potential, ±0.5 kcal/mol)

Start: C=C[C@H]1C=C[C@@H](CCO)C=C1
1. C=CC1=C[C@H]2[C@@H](C1)[C@H]2CCO; barrier 57.6 kcal/mol; ΔE = 4.4 kcal/mol
2. OCCC1C=CC2(C=C1)CC2; barrier 58.9 kcal/mol; ΔE = 1.9 kcal/mol
3. C=CC1C=CC=CC1.C=CO; barrier 59.1 kcal/mol; ΔE = 19.6 kcal/mol
4. C#C.OCCC1C=CC=CC1; barrier 73.8 kcal/mol; ΔE = 38.5 kcal/mol
5. C=C[C@H]1C=C[C@@H](C)C=C1.C=O; barrier 91.9 kcal/mol; ΔE = 17.7 kcal/mol


Start: C=C=CCC(=O)CC=N
1. C=C=C/C=C(/[O-])CC=[NH2+]; barrier 36.9 kcal/mol; ΔE = 36.5 kcal/mol
2. C#N.C=C=CCC(=C)O; barrier 41.9 kcal/mol; ΔE = 18.4 kcal/mol


Start: CC(C)=CSS
1. C=C(C)C=S.S; barrier 51.2 kcal/mol; ΔE = 21.1 kcal/mol


Start: O=C=NN=C=C1CN1
1. O=C1N=N/C1=C1/CN1; barrier 35.8 kcal/mol; ΔE = 1.5 kcal/mol
2. O=C=N/N=C1\C2CN12; barrier 61.4 kcal/mol; ΔE = -4.4 kcal/mol